Loss of ketene: 6 computed examples (electronic energies, gas phase; products apart; closed-shell steps only; ±0.6 kcal/mol)

reaction energy, barrier in kcal/mol
C=C=C(COC=C)PC>>C=C=O.C=CC(=C)PC  -6.8  49.6
CC(=O)C(F)(Cl)C#CS>>C=C=O.FC(Cl)=C=CS  26.9  66.7
C#COC(C)=S>>C=C=O.C=C=S  -6.3  41.4
CO/C(=C\CC=S)SC(C)=O>>C=C=O.COC(=S)CCC=S  15.9  51.6
C=C(O)[C@@H](C)[C@@H](C=O)CF>>C=C=O.CCC(C=O)CF  16.4  93.3
CSC(=S)CCC=O>>C=C(S)SC.C=C=O  33.5  73.5